Computed activation energies (gas phase, no zero-point energy; relative to separate molecules; ±0.5 kcal/mol)

reaction, barrier (kcal/mol)
C=C(C)C(C)=O.C=COC >> COC1CCC(C)=C(C)O1  22
C=C(C)C(C)=O.C=COC >> C=C(CCCOC)C(C)=O  35
C=C(C)C(C)=O.C=COC >> C=C(CC(C)OC)C(C)=O  38
C=C(C)C(C)=O.C=COC >> C=CC(C)(COC)C(C)=O  65